Addition: 6 computed examples (gas phase, no zero-point energy; relative to separate molecules; closed-shell steps only)

(barrier, reaction energy; kcal/mol)
CC(=O)NC=N.CO | COC(C)(O)NC=N | 40 ± 1 | -3 ± 1
N=CCc1ccccc1.O | N=CCC1=CCC(O)C=C1 | 73 ± 1 | 22 ± 1
Cl.N=CCCl | ClCCNCl | 71 ± 2 | 10 ± 1
COCC=N.CS | COCCNSC | 60 ± 2 | -10 ± 1
C#N.C=CC=N | N#CC/C=C\N | 42 ± 1 | -27 ± 1
N=CO.Oc1ccccc1 | N[C@@H](O)[C@@H]1C=CC=CC1=O | 28 ± 1 | 7 ± 1